Calculated reaction energies (gas phase, electronic energies; products apart; closed-shell steps only; from a machine-learned potential, ±1.6 kJ/mol)

**C=CN1CC(C)O1**

| product | reaction energy (kJ/mol) | kind |
|---|---|---|
| C=CN=C.CC=O | -117 | retro-[2+2] cycloaddition |

**CCC1CCOC1(C)C**

| product | reaction energy (kJ/mol) | kind |
|---|---|---|
| C=C(C)C(CC)CCO | +62 |  |
| CCC(CCO)=C(C)C | +49 |  |
| C=CC(CC)C(C)(C)O | +39 |  |
| CCC(CC=O)C(C)C | +16 |  |
| CC(C)(O)C1CCCC1 | -21 |  |
| C.CCC1=C(C)OCC1 | +70 | loss of methane |

**NC(=S)C1(N=O)CC1**

| product | reaction energy (kJ/mol) | kind |
|---|---|---|
| NC(=S)C1=NOCC1 | -127 | [1,3] shift of a group |
| N=C(S)C1(N=O)CC1 | +65 | [1,3] hydrogen shift |
| C=C(CN=O)C(N)=S | +2 |  |